Computed barriers and reaction energies (gas phase, no zero-point energy; relative to separate molecules; ±0.04 eV)

N#CC(C=[CH2:1])=[S:2].OCn1[nH]o[cH:3][cH:4]o1>>N#CC1=C[CH2:1][C@@H:4]2ON(CO)NO[C@@H:3]2[S:2]1
formed C1–C4, S2–C3
barrier 0.70 eV   ΔE = -2.01 eV

N#CC(C=[CH2:1])=[S:2].OCn1[nH]o[cH:3][cH:4]o1>>N#CC1=C[CH2:1][C@H:3]2ONN(CO)O[C@H:4]2[S:2]1
formed C1–C3, S2–C4
barrier 0.71 eV   ΔE = -2.01 eV

N#CC(=S)[CH:2]=[CH2:1].c1con(C[OH:3])[nH]o1>>N#CC(=S)[CH2:2][CH2:1][O:3]Cn1[nH]occo1
broken O3–H4; formed C1–O3, C2–H4
barrier 1.99 eV   ΔE = -0.53 eV

N#CC(C=[CH2:1])=[S:2].c1con(C[OH:3])[nH]o1>>N#C/C(=C/[CH3:1])[S:2][O:3]Cn1[nH]occo1
broken O3–H4; formed C1–H4, S2–O3
barrier 2.23 eV   ΔE = -0.18 eV

C=C[C:1](C#N)=[S:2].c1con(C[OH:3])[nH]o1>>C=C[CH:1](C#N)[S:2][O:3]Cn1[nH]occo1
broken O3–H4; formed C1–H4, S2–O3
barrier 2.25 eV   ΔE = 0.08 eV